Calculated reactions (gas phase, no zero-point energy; products apart; closed-shell steps only)

C[CH:1](O)[C:2]#CN=S>>C/[C:1](O)=[CH:2]/C#[N+][S-]
broken C1-H3; formed C2-H3
reaction energy -196 ± 9 kJ/mol; barrier 95 ± 9 kJ/mol

CC(O)[C:1]#C[N:2]=[S:3]>>CC(O)[C:1](C#[N:2])=[S:3]
broken N2-S3; formed C1-S3
reaction energy -252 ± 9 kJ/mol; barrier 213 ± 9 kJ/mol

C[CH:1](C#[C:3]N=S)[OH:2]>>C[CH:1]=C=[C:3](N=S)[OH:2]
broken C1-O2; formed O2-C3
reaction energy -61 ± 9 kJ/mol; barrier 220 ± 9 kJ/mol

C[CH:1](C#CN=[S:3])[OH:2]>>C[CH:1]=C=C=N[S:3][OH:2]
broken C1-O2; formed O2-S3
reaction energy -51 ± 9 kJ/mol; barrier 230 ± 9 kJ/mol

OC([CH3:1])[C:2]#CN=[S:3]>>OC1[CH2:1][C:2]1=C=N[SH:3]
broken C1-H4; formed C1-C2, S3-H4
reaction energy -19 ± 9 kJ/mol; barrier 236 ± 9 kJ/mol

CC(C)([C:1]#C[SH:2])/[CH:3]=[CH:4]/Br>>CC1(C)[C:1](=C=[S:2])[CH:3]1[CH2:4]Br
broken S2-H5; formed C1-C3, C4-H5
reaction energy -20 ± 3 kJ/mol; barrier 158 ± 3 kJ/mol

CC(C)(/C=C/Br)[C:1]#C[SH:2]>>CC(C)(/C=C/Br)[CH:1]=C=[S:2]
broken S2-H3; formed C1-H3
reaction energy -52 ± 3 kJ/mol; barrier 194 ± 3 kJ/mol

CC(C)(C#CS)/[CH:1]=[CH:2]/[Br:3]>>CC(C)(C#CS)[C:1]#[CH:2].[BrH:3]
broken C1-H4, C2-Br3; formed Br3-H4
reaction energy 140 ± 3 kJ/mol; barrier 308 ± 3 kJ/mol

C[C:1](C)(C#[C:2]S)/[CH:3]=[CH:4]/Br>>Br[C:4]#[CH:3].C[C:1](C)=C=[CH:2]S
broken C1-C3, C4-H5; formed C2-H5
reaction energy 181 ± 3 kJ/mol; barrier 309 ± 3 kJ/mol

C/C(=[O+]/[BH3-:2])c1occ[cH:1]1>>C/C(O[BH2:2])=C1\OC=C[CH2:1]1
broken B2-H3; formed C1-H3
reaction energy -62 ± 3 kJ/mol; barrier 97 ± 3 kJ/mol

CC[SiH]1C[CH2:3][CH2:2][CH2:1]1>>CC[SiH](C[CH:3]=[CH2:2])[CH3:1]
broken C1-C2, C3-H4; formed C1-H4
reaction energy 47 ± 2 kJ/mol; barrier 368 ± 9 kJ/mol

C1CC[SiH:3]([CH2:2][CH3:1])C1>>C1CC[SiH2:3]C1.[CH2:1]=[CH2:2]
broken C1-H4, C2-Si3; formed Si3-H4
reaction energy 139 ± 2 kJ/mol; barrier 376 ± 2 kJ/mol

C[CH2:1][SiH:2]1CCC[CH2:3]1>>C1C[SiH:2]=[CH:3]C1.C[CH3:1]
broken C1-Si2, C3-H4; formed C1-H4
reaction energy 220 ± 2 kJ/mol; barrier 398 ± 2 kJ/mol

CC[SiH:1]1[CH2:2]CC[CH2:3]1>>CC/[SiH:1]=[CH:2]\CC[CH3:3]
broken Si1-C3, C2-H4; formed C3-H4
reaction energy 176 ± 2 kJ/mol; barrier 412 ± 2 kJ/mol

CC[SiH]1C[CH2:3][CH2:2][CH2:1]1>>CC[SiH](C[CH3:3])[CH:1]=[CH2:2]
broken C1-H4, C2-C3; formed C3-H4
reaction energy 66 ± 2 kJ/mol; barrier 472 ± 2 kJ/mol